Easiest reactions found, calculated (gas phase, electronic energies; relative to separate molecules; products apart, ions in contact)

C[C@]1(Cl)C(=C=N)COC[C@H]1O

| product | reaction energy (kJ/mol) | barrier (kJ/mol) | kind |
|---|---|---|---|
| CC1=C(C(=N)Cl)COCC1O | -52 ± 3 | 115 ± 3 | [1,3] shift of a group |
| C=C(C#N)[C@](C)(Cl)[C@H](O)CO | -57 ± 3 | 223 ± 3 |  |
| C=C(C=N)[C@](C)(Cl)[C@H](O)C=O | -31 ± 3 | 276 ± 3 |  |
| CC1=C(O)C[OH+]CC1=C=N.[Cl-] | +198 ± 3 | 335 ± 3 | loss of chloride |
| CC1(Cl)C=COCC1=C=N.O | +31 ± 3 | 335 ± 3 | loss of water |
| CC(Cl)C(=C=N)COCC=O | +53 ± 3 | 372 ± 3 |  |

CCC1=N[C@H](S)[C@H](C)S[C@H]1C

| product | reaction energy (kJ/mol) | barrier (kJ/mol) | kind |
|---|---|---|---|
| CCC1=[NH+][C@H]([S-])[C@H](C)S[C@H]1C | +77 ± 3 | 129 ± 3 | [1,3] hydrogen shift |
| C/C=C1\N=C[C@H](C)S[C@H]1C.S | +76 ± 3 | 262 ± 3 | loss of hydrogen sulfide |
| CCC#N.CCSC(C)C=S | +75 ± 3 | 358 ± 3 |  |

C1=CPCCC1.OC1=C(F)OO1

| product | reaction energy (kJ/mol) | barrier (kJ/mol) | kind |
|---|---|---|---|
| O=C1OO[C@]1(F)[C@H]1CCCPC1 | -304 ± 4 | 51 ± 4 | addition |
| O=C1OO[C@]1(F)[C@@H]1CCCPC1 | -304 ± 4 | 53 ± 4 | addition |
| O[C@H]1OO[C@]1(F)[C@@H]1C=PCCC1 | -227 ± 4 | 108 ± 4 | addition |

C[C@H]1O[C@@H]1C/N=C/N

| product | reaction energy (kJ/mol) | barrier (kJ/mol) | kind |
|---|---|---|---|
| C[C@H]1O[C@@H]1CNC=N | -1 ± 2 | 203 ± 2 | [1,3] hydrogen shift |

CO/C(C#COC(C)S)=N/N

| product | reaction energy (kJ/mol) | barrier (kJ/mol) | kind |
|---|---|---|---|
| CC=S.COC1=N[NH2+]C([O-])=C1 | -107 ± 3 | 97 ± 3 |  |
| CC=S.CO/C(C=C=O)=N/N | -70 ± 3 | 108 ± 3 |  |
| C=CS.CO/C(C=C=O)=N/N | -59 ± 3 | 124 ± 3 |  |
| COC(=C=COC(C)S)N=N | +19 ± 3 | 153 ± 3 | [1,5] hydrogen shift |

C/C=C(/N)F.NC1C=C1CCl

| product | reaction energy (kJ/mol) | barrier (kJ/mol) | kind |
|---|---|---|---|
| C[C@H](C(=N)F)[C@@H]1[C@H](N)[C@H]1CCl | -248 ± 3 | 54 ± 3 | addition |
| C[C@H](C(=N)F)[C@H]1[C@H](N)[C@@H]1CCl | -241 ± 3 | 62 ± 3 | addition |
| C=C1[C@H]([C@@H](C)C(=N)F)[C@@H]1N.Cl | -124 ± 3 | 100 ± 3 |  |
| C/C=C(\F)[C@H]1[C@@H](N)[C@]1(N)CCl | -192 ± 3 | 171 ± 3 |  |

CCO[C@H]1CC[C@@H](O)NC1

| product | reaction energy (kJ/mol) | barrier (kJ/mol) | kind |
|---|---|---|---|
| CCOC(CN)CCC=O | +39 ± 3 | 177 ± 3 |  |

S=C=C1COC(Br)O1

| product | reaction energy (kJ/mol) | barrier (kJ/mol) | kind |
|---|---|---|---|
| C=C(OC=O)C(=S)Br | -93 ± 2 | 143 ± 2 |  |
| O=COCC#CSBr | -19 ± 2 | 169 ± 2 |  |
| C=C([O-])C#[S+].O=CBr | +147 ± 2 | 170 ± 2 | retro-[3+2] cycloaddition |
| O=COCC(Br)=C=S | -68 ± 2 | 200 ± 9 |  |